Substituent effects on [R]CF with dimethylborane, calculated (gas phase, electronic energies; relative to separate molecules; lowest routes found; from a machine-learned potential)

R = ethyl: CBC.CCCF → CB(C)F.CCC

barrier, kcal/mol
CBC.FCc1ccccc1 → CB(C)F.Cc1ccccc1: 34.3 ± 0.8
CBC.FCS → CB(C)F.CS: 35.1 ± 0.4
CBC.FC[SiH3] → CB(C)F.C[SiH3]: 39.4 ± 0.5
CBC.FCC1CCC1 → CB(C)F.CC1CCC1: 41.7 ± 0.6
CBC.CCCF → CB(C)F.CCC: 42.4 ± 0.6
CBC.CC(C)(C)CF → CB(C)F.CC(C)(C)C: 43.2 ± 0.7
CBC.CCF → CB(C)F.CC: 45.1 ± 0.5
CBC.OCCCF → CB(C)F.CCCO: 45.3 ± 0.6
CBC.CF → C.CB(C)F: 46.5 ± 0.4